Computed reactions, easiest found (gas phase, no zero-point energy; reactants and products apart; closed-shell steps only; machine-learned potential)

CSCBr.S=C1CCSN1
- CS[C@H](Br)[C@@]1(S)CCSN1: barrier 63.4 ± 0.7 kcal/mol; energy change -5.4 ± 0.7 kcal/mol
- SC1(CSCBr)CCSN1: barrier 66.2 ± 0.8 kcal/mol; energy change -5.6 ± 0.7 kcal/mol
C=C(C)OC(C)OC(=C)S
- C=C(C)OC(C)O.C=C=S: barrier 40.8 ± 0.7 kcal/mol; energy change 16.0 ± 0.7 kcal/mol
- C=COC(=C)C.CC(=O)S: barrier 41.9 ± 0.7 kcal/mol; energy change 3.0 ± 0.7 kcal/mol
- C[C@H]1OC(=S)CC[C@@H](C)O1: barrier 42.1 ± 0.7 kcal/mol; energy change -27.4 ± 0.7 kcal/mol
- C=C(C)OC(C)OC(C)=S: barrier 44.4 ± 0.7 kcal/mol; energy change -17.0 ± 0.7 kcal/mol
- C[C@H]1OC(=S)CC[C@H](C)O1: barrier 47.0 ± 0.8 kcal/mol; energy change -24.8 ± 0.7 kcal/mol
- C=C1O[C@H](C)O[C@H](C)CS1: barrier 58.4 ± 2.1 kcal/mol; energy change -16.2 ± 0.7 kcal/mol
- C=C(S)OC(C)O.C=C=C: barrier 86.7 ± 0.7 kcal/mol; energy change 32.2 ± 0.7 kcal/mol
C=CCCl.C=[O+][O-]
- ClCC1CCOO1: barrier -1.9 ± 0.5 kcal/mol; energy change -68.0 ± 0.5 kcal/mol
- ClCC1COOC1: barrier -0.4 ± 0.5 kcal/mol; energy change -65.5 ± 0.5 kcal/mol
- C=CC[Cl+][O-].C=O: barrier 19.6 ± 0.5 kcal/mol; energy change -8.7 ± 0.5 kcal/mol
- C=CC(Cl)COO: barrier 24.0 ± 0.5 kcal/mol; energy change -53.2 ± 0.5 kcal/mol
C=CO.CC(C)(C)/C=C/CCl
- CC(C)(C)CC(CCl)CC=O: barrier 29.6 ± 0.8 kcal/mol; energy change -30.8 ± 0.8 kcal/mol
- C=COC(CCl)CC(C)(C)C: barrier 51.7 ± 0.8 kcal/mol; energy change -13.6 ± 0.8 kcal/mol
- CC(C)(C)[C@H]1[C@H](Cl)[C@@H]1CCO: barrier 65.6 ± 2.1 kcal/mol; energy change -13.7 ± 0.8 kcal/mol
- CC(O)/C(=C\C(C)(C)C)CCl: barrier 90.8 ± 0.8 kcal/mol; energy change -20.1 ± 0.8 kcal/mol
- C=C(O)C(CCl)CC(C)(C)C: barrier 92.2 ± 0.8 kcal/mol; energy change -25.7 ± 0.8 kcal/mol
C=P.O=C(O)/C=C/CCl
- CPOC(=O)/C=C/CCl: barrier 12.7 ± 0.6 kcal/mol; energy change -33.1 ± 0.6 kcal/mol
- CPC(/C=C\Cl)C(=O)O: barrier 18.8 ± 0.6 kcal/mol; energy change -29.0 ± 0.6 kcal/mol
- O=C(O)C(/C=C\Cl)CP: barrier 22.8 ± 0.6 kcal/mol; energy change -22.6 ± 0.6 kcal/mol
- C=PC(CCCl)C(=O)O: barrier 27.7 ± 0.6 kcal/mol; energy change -28.6 ± 0.6 kcal/mol
CC/C(=C\C#N)C(C)CN
- C/C=C(\C=C=N)C(C)CN: barrier 70.8 ± 0.8 kcal/mol; energy change 28.0 ± 0.7 kcal/mol
- CC(CN)C1(C=C=N)CC1: barrier 89.8 ± 2.1 kcal/mol; energy change 38.6 ± 0.7 kcal/mol
- CC/C(C=C=N)=C(/C)CN: barrier 99.2 ± 0.7 kcal/mol; energy change 26.5 ± 0.7 kcal/mol
- C=N.CCC(=CC#N)CC: barrier 107.2 ± 0.7 kcal/mol; energy change 22.2 ± 0.7 kcal/mol
- CC.CC(C#CC#N)CN: barrier 107.5 ± 0.7 kcal/mol; energy change 37.2 ± 0.7 kcal/mol